Calculated start, saddle point and product (electronic energies, gas phase; machine-learned potential, ±0.5 kcal/mol)

C[C@@H]1N[C@@]1(O)C=O → CC(N)C(=O)C=O

Reactant (Å):
C 1.776 0.637 0.272
C 0.522 -0.139 0.520
N 0.140 -1.138 -0.491
C -0.675 0.046 -0.349
O -0.676 0.946 -1.405
C -2.014 -0.109 0.289
O -2.266 -1.016 1.048
H 1.834 0.950 -0.767
H 1.802 1.525 0.901
H 2.649 0.025 0.500
H 0.301 -0.405 1.547
H -0.343 -1.914 -0.047
H -0.318 0.477 -2.163
H -2.754 0.661 0.027

Transition state (Å), 42.9 kcal/mol above it:
C 1.731 0.740 0.244
C 0.493 -0.070 0.464
N 0.102 -1.035 -0.603
C -0.754 0.206 -0.307
O -0.645 0.844 -1.476
C -2.090 -0.008 0.333
O -2.298 -0.888 1.134
H 1.683 1.230 -0.726
H 1.806 1.502 1.016
H 2.618 0.111 0.292
H 0.343 -0.498 1.447
H -0.198 -1.962 -0.325
H 0.059 -0.324 -1.615
H -2.869 0.696 0.005

Product (Å), at -13.4 kcal/mol:
C 1.682 0.706 0.014
C 0.434 -0.107 0.280
N 0.477 -1.361 -0.474
C -0.823 0.652 -0.095
O -0.861 1.652 -0.778
C -2.155 0.069 0.375
O -2.232 -0.902 1.086
H 1.742 0.975 -1.039
H 1.683 1.628 0.591
H 2.554 0.112 0.276
H 0.363 -0.374 1.334
H -0.308 -1.955 -0.244
H 0.459 -1.178 -1.470
H -3.037 0.628 0.025

Changing bonds at start, saddle and product (Å; atoms numbered as listed): N3–C4 1.45, 1.54, 2.43; O5–H13 0.96, 1.37, 3.20; N3–H13 2.37, 1.24, 1.01